Calculated relative energies of isomers, eV (gas phase, electronic energies; best shapes found)

isomer,energy
O=C1CCN=C2OC12F,0.00
[O-]C1=C(F)OC2=[N+]1CC2,0.06 ± 0.03
O=C=C(F)OC1=NCC1,0.20 ± 0.03
C=NC(=C)OC(F)=C=O,0.25 ± 0.03

isomer,energy
CC1(C)CC=C(O)C1=O,0.00
CC1=CCC(O)=C(O)C1,0.57 ± 0.02
C=C1CCC(O)=C(O)C1,0.73 ± 0.02
C[C@]12CC=C(O)[C@@]1(O)C2,1.25 ± 0.02
C=C/C(O)=C(/O)C(=C)C,1.48 ± 0.02

isomer,energy
C[C@H]1NB(Br)C[C@@H]1CCl,0.00
C[C@H]1NB[C@H](Br)[C@@H]1CCl,1.25 ± 0.03
C=C[C@@H](CCl)[C@@H](Br)BN,1.84 ± 0.03
CC[C@@H](CCl)[C@@H](Br)B=N,2.05 ± 0.03
B=N[C@H](C)[C@@H](CCl)CBr,2.37 ± 0.03
BNC(C)/C(=C/Br)CCl,2.55 ± 0.03
CC(CCCl)N/B=C\Br,3.17 ± 0.03

isomer,energy
C=N/C(CO)=C(\C)C(=N)OC,0.00
C/N=C1/CONC(OC)=C1C,1.48 ± 0.03
C=NC1=C(C)C(OC)NOC1,1.57 ± 0.03
C=C1/C(=N\C)CONC1OC,1.70 ± 0.03
C/N=C1/CON2[C@H](OC)[C@]12C,2.09 ± 0.03

isomer,energy
S=C1N[C@H]2CCC[C@@H]2S1,0.00
NC(=S)C1CCCC1=S,0.07 ± 0.03
NC(=S)SC1=CCCC1,0.26 ± 0.03
N=C(S)SC1=CCCC1,0.74 ± 0.03

isomer,energy
CC1CC=C(CCl)C(=S)C1,0.00
CC1=C(CCl)C=CC(C)S1,0.17 ± 0.03
C=C1SC(C)CC=C1CCl,0.28 ± 0.03
C=CC/C=C(/CCl)C(C)=S,1.25 ± 0.03
[CH-]=C1[SH+]C(C)CC=C1CCl,3.95 ± 0.03